Loss of methylamine, calculated (gas phase, electronic energies; products apart; closed-shell steps only; ±0.6 kcal/mol)

(reaction energy; kcal/mol)
CNSC1=C(N)NCC1O | CN.N=C1NCC(O)C1=S | 9.1
CC[C@@](C)(O)[C@@](C)(O)NC | CCC(C)(O)C(C)=O.CN | 6.7
CCC(O)(NC)C(C)=S | CCC(=O)C(C)=S.CN | 11.4
CC[C@@H](Cl)[C@](C)(N)NC | CC/C(Cl)=C(\C)N.CN | 16.1
CC(O)(CN)CCN | CC(=O)CCN.CN | 11.9
NCC(O)CP | CN.O=CCP | 17.0